Calculated barriers (electronic energies, gas phase; relative to separate molecules; closed-shell steps only)

Reactions of O=C1BCOCC1=O

| product | barrier (kcal/mol) |
|---|---|
| O=C1COC[BH-]1C#[O+] | 7.2 ± 0.6 |
| O=C1COCC12BO2 | 45.4 ± 0.6 |
| O=C1[BH-]=COCC1=[OH+] | 54.2 ± 0.6 |
| O=C1BCOC=C1O | 69.5 ± 0.6 |


Reactions of CC(C)=C(C)OC(C)CO

| product | barrier (kcal/mol) |
|---|---|
| C=CCO.CC(=O)C(C)C | 46.3 ± 0.4 |
| CC(C)[C@]1(C)OC[C@@H](C)O1 | 53.5 ± 0.4 |
| CC(=O)CO.CC=C(C)C | 102.5 ± 0.4 |
| C=O.CCOC(C)=C(C)C | 104.7 ± 0.4 |


Reactions of C=C/N=C(\Cl)Br

| product | barrier (kcal/mol) |
|---|---|
| ClC1(Br)CC=N1 | 48.2 ± 0.4 |
| ClC/C=N\[C]Br | 56.3 ± 0.5 |
| ClCC1N=C1Br | 79.3 ± 0.4 |


Reactions of C[C@H](O)C#CC[C@H](C)N

| product | barrier (kcal/mol) |
|---|---|
| C=C=CC(C)O.CC=N | 52.7 ± 0.6 |
| C=CC#CCC(C)N.O | 70.8 ± 0.6 |
| C[C@H](N)C/C=C1/O[C@H]1C | 78.5 ± 0.6 |
| C[C@H]1CC=C([C@H](C)O)N1 | 81.4 ± 0.6 |
| C#CCC(C)N.CC=O | 84.3 ± 0.6 |
| C.CC(O)C#CCC=N | 90.2 ± 2.1 |
| C#CCC(C)N.C=CO | 97.2 ± 0.6 |
| C[C@H]1C=C(C[C@H](C)N)O1 | 101.7 ± 0.6 |


Reactions of CC(O)(F)SS

| product | barrier (kcal/mol) |
|---|---|
| CC(O)=S=S.F | 36.0 ± 0.5 |
| CC(=O)SS.F | 40.5 ± 0.4 |
| CC(=O)F.SS | 47.6 ± 0.4 |
| CC(O)(S)SF | 48.2 ± 0.5 |
| C=C(O)SS.F | 59.5 ± 0.4 |
| C=C(O)F.SS | 65.5 ± 0.4 |
| CC(F)(S)SO | 70.9 ± 0.4 |
| C.O=C(F)SS | 88.2 ± 0.4 |


Reactions of COSC(=O)N(O)C(C)N

| product | barrier (kcal/mol) |
|---|---|
| CC=N.COS/C(O)=N\O | 32.2 ± 0.7 |
| C=CN.COS/C(O)=N\O | 41.6 ± 0.7 |
| CC=N.COSC(=O)NO | 42.8 ± 0.7 |
| C=O.CC(N)N(O)C(O)=S | 62.6 ± 0.7 |
| COSC(=O)/N=C(/C)N.O | 66.7 ± 0.7 |
| CC(N)N=C=O.COSO | 69.9 ± 2.2 |
| C=CN(O)C(=O)SOC.N | 78.9 ± 0.7 |


Reactions of N#CCC(N)CO

| product | barrier (kcal/mol) |
|---|---|
| N.N#C/C=C/CO | 58.7 ± 0.5 |
| C=C=N.N=CCO | 60.0 ± 0.5 |
| N=C1CC(N)CO1 | 65.4 ± 0.5 |
| C=C=N.N/C=C\O | 70.4 ± 0.5 |
| N=C1CC(CO)N1 | 92.1 ± 0.5 |
| N=C=CC(N)CO | 96.2 ± 0.5 |
| C=O.N#CCCN | 100.4 ± 0.5 |
| CO.N#CCC=N | 109.8 ± 0.5 |


Reactions of C=CC(C)C(=N)C(=C)C

| product | barrier (kcal/mol) |
|---|---|
| C/C=C\C.C=C(C)C#N | 45.2 ± 0.6 |
| C=C1CCCC(C)C1=N | 52.2 ± 0.7 |
| C=C(C)C1=NCCC1C | 87.8 ± 0.7 |
| C=C(C)C#N.C=CCC | 100.9 ± 0.7 |


Reactions of CCC(C)/C=C(\C)CCN

| product | barrier (kcal/mol) |
|---|---|
| C=C/C(C)=C/C(C)CC.N | 73.2 ± 0.7 |
| C=C(/C=C/C)CCN.CC | 76.1 ± 2.1 |


Reactions of C=C/N=C(/ON)C(C)(O)F

| product | barrier (kcal/mol) |
|---|---|
| C[C@H]1N=C(ON)[C@](C)(F)O1 | 42.1 ± 0.7 |
| C/C=N\[C@]1(ON)O[C@]1(C)F | 42.6 ± 0.7 |
| C=C/N=C(/ON)C(C)=O.F | 44.9 ± 0.7 |
| C/C(O)=C(\N=C/CF)ON | 65.1 ± 0.8 |


Reactions of SC=C=CBr

| product | barrier (kcal/mol) |
|---|---|
| Br.C#CC=S | 36.0 ± 0.4 |
| S=C/C=C\Br | 44.7 ± 0.4 |
| S=C/C=C/Br | 46.9 ± 0.3 |
| C#CC(S)Br | 48.2 ± 2.0 |
| BrCC1=CS1 | 56.8 ± 0.3 |
| S=CC#CBr.[H][H] | 71.0 ± 0.4 |


Reactions of C/C=C(/O)NC.C=C1CCN1O

| product | barrier (kcal/mol) |
|---|---|
| CC1=[N+]([O-])CC1.CCC(=O)NC | 7.1 ± 0.8 |
| CNC(=O)[C@H](C)[C@]1(C)CCN1O | 18.9 ± 0.8 |
| C/N=C(\O)[C@H](C)[C@]1(C)CCN1O | 26.3 ± 0.8 |